Computed barriers and reaction energies (gas phase, no zero-point energy; products apart, ions in contact)

reactant: C[C@H]1C[CH2:1][C@@H:2]([Br:3])N1Cl
product: CC1C[CH:1]=[CH:2]N1Cl.[BrH:3]
bonds: broken C1–H4, C2–Br3; formed Br3–H4
barrier: 1.18 ± 0.02 eV
reaction energy: 0.86 ± 0.03 eV

reactant: C[C@H]1CC[C@@H:1](Br)[N:2]1[Cl:3]
product: CC1CC[C:1](Br)=[N:2]1.[ClH:3]
bonds: broken C1–H4, N2–Cl3; formed Cl3–H4
barrier: 2.55 ± 0.09 eV
reaction energy: -0.61 ± 0.02 eV

reactant: C[C@H:1]1CC[C@@H](Br)[N:2]1[Cl:3]
product: C[C@:1]1([Cl:3])CC[C@@H](Br)[NH:2]1
bonds: broken C1–H4, N2–Cl3; formed C1–Cl3, N2–H4
barrier: 2.66 ± 0.03 eV
reaction energy: -1.32 ± 0.02 eV

reactant: C[C@H]1C[CH2:1][C@@H:2]([Br:3])N1Cl
product: C[C@H]1C[C@@H:1]([Br:3])[CH2:2]N1Cl
bonds: broken C1–H4, C2–Br3; formed C1–Br3, C2–H4
barrier: 2.68 ± 0.03 eV
reaction energy: 0.09 ± 0.02 eV

reactant: C[C@H]1CC[C@@H:1](Br)[N:2]1[Cl:3]
product: C[C@H]1CC[C@@:1](Br)([Cl:3])[NH:2]1
bonds: broken C1–H4, N2–Cl3; formed C1–Cl3, N2–H4
barrier: 2.75 ± 0.02 eV
reaction energy: -1.06 ± 0.02 eV

reactant: C[C@H:1]1[CH2:2]C[C@@H](Br)[N:3]1[Cl:4]
product: C[C@@H:1]([N:3]1[C@H](Br)C[CH2:2]1)[Cl:4]
bonds: broken C1–C2, N3–Cl4; formed C1–Cl4, C2–N3
barrier: 3.11 ± 0.03 eV
reaction energy: -0.14 ± 0.02 eV


reactant: CS/[C:1](C)=N/C(N)=[C:2]=S
product: CS[C:1]1(C)N=C(N)[C:2]1=S
bonds: formed C1–C2
barrier: 0.86 ± 0.03 eV
reaction energy: -0.50 ± 0.03 eV

reactant: CS/C(=N/C(N)=[C:2]=S)[CH3:1]
product: CSC(/N=C(/N)[CH:2]=S)=[CH2:1]
bonds: broken C1–H3; formed C2–H3
barrier: 0.99 ± 0.03 eV
reaction energy: -0.44 ± 0.03 eV


reactant: C1C[N:1]2S[N:2]2CO1
product: C1C[N:1]=S=[N:2]CO1
bonds: broken N1–N2
barrier: 0.97 ± 0.03 eV
reaction energy: -1.51 ± 0.02 eV

reactant: C1[CH2:1][N:2]2N([S:3]2)[CH2:4][O:5]1
product: C(/[CH:1]=[N:2]\[N+]([S-:3])=[CH2:4])[OH:5]
bonds: broken C1–H6, N2–S3, C4–O5; formed O5–H6
barrier: 3.25 ± 0.02 eV
reaction energy: -0.55 ± 0.02 eV


reactant: NSC(/C=C\[NH2:2])=[CH2:1]
product: NS/C(=C/C=[NH:2])[CH3:1]
bonds: broken N2–H3; formed C1–H3
barrier: 1.18 ± 0.02 eV
reaction energy: -0.05 ± 0.02 eV

reactant: NSC(/C=[CH:2]\N)=[CH2:1]
product: NSC1=C[CH:2](N)[CH2:1]1
bonds: formed C1–C2
barrier: 2.39 ± 0.02 eV
reaction energy: 0.59 ± 0.02 eV

reactant: C=[C:1](/C=C\N)[S:2]N
product: C=[C:1]=CC=[NH2+].N[S-:2]
bonds: broken C1–S2
barrier: 2.73 ± 0.09 eV
reaction energy: 2.65 ± 0.09 eV